Computed reactions and their energies (gas phase, no zero-point energy; products apart; closed-shell steps only; machine-learned potential, ±2 kJ/mol)

CC(C)(C)[CH:3](C#[C:4]O)[O:2][CH3:1] → CC(C)(C)[CH:3]=C=[CH:4]O.[CH2:1]=[O:2] (loss of formaldehyde): broken C1–H5, O2–C3; formed C4–H5; reaction energy +11 kJ/mol

CO[CH:1](C#[C:2]O)[C:3](C)(C)[CH3:4] → CO[CH:1]=C=[CH:2]O.C[C:3](C)=[CH2:4] (fragmentation): broken C1–C3, C4–H5; formed C2–H5; reaction energy +57 kJ/mol

COC(C(C)(C)C)[C:1]#C[OH:2] → COC(C(C)(C)C)[CH:1]=C=[O:2] (rearrangement): broken O2–H3; formed C1–H3; reaction energy -132 kJ/mol

---

C[C@H]1C(N)=C[C@@H:2]([NH2:3])[O:1]1 → CC(/C(N)=C\[CH:2]=[NH:3])[OH:1] (rearrangement): broken O1–C2, N3–H4; formed O1–H4; reaction energy +24 kJ/mol

NC1=C[C@@H](N)[O:3][C@H:2]1[CH3:1] → N/C(=C/C(N)[OH:3])[CH:2]=[CH2:1] (rearrangement): broken C1–H4, C2–O3; formed O3–H4; reaction energy +57 kJ/mol

C[C@@H]1O[C@H](N)[CH:1]=C1[NH2:2] → C[C@@H]1O[C@H](N)[CH2:1]C1=[NH:2] ([1,3] hydrogen shift): broken N2–H3; formed C1–H3; reaction energy -5 kJ/mol

C[C@@H]1O[C@H:1]([NH2:2])C=C1[NH2:3] → CC1O[CH:1]=CC1=[NH:3].[NH3:2] (loss of ammonia): broken C1–N2, N3–H4; formed N2–H4; reaction energy +48 kJ/mol

C[C@@H]1[O:1][C@H:2]([NH2:3])[CH:4]=[C:5]1N → C[C@@H]1[O:1][C@@:5]1(N)[CH2:4][CH:2]=[NH:3] (rearrangement): broken O1–C2, N3–H6; formed O1–C5, C4–H6; reaction energy +85 kJ/mol

C[C@@H]1O[C@H]([NH2:1])[CH:2]=[C:3]1N → C[C@@H]1O[C@@H]2[NH:1][C@@H:2]2[C@H:3]1N (rearrangement): broken N1–H4; formed N1–C2, C3–H4; reaction energy +104 kJ/mol

---

CC(F)/C(=C\C[NH2:2])[SH:1] → CC(F)/C(=C\C[NH3+:2])[S-:1] ([1,5] hydrogen shift): broken S1–H3; formed N2–H3; reaction energy +104 kJ/mol

CC(F)/C([SH:1])=[CH:2]\CN → CC(F)C(=[S:1])[CH2:2]CN ([1,3] hydrogen shift): broken S1–H3; formed C2–H3; reaction energy -12 kJ/mol

C[CH:1](F)/C(S)=C\[CH2:2][NH2:3] → C/[C:1](F)=C(/S)C=[CH2:2].[NH3:3] (loss of ammonia): broken C1–H4, C2–N3; formed N3–H4; reaction energy +43 kJ/mol

NC/C=C(/S)[CH:2]([CH3:1])[F:3] → NC/C=C(/S)[CH:2]=[CH2:1].[FH:3] (loss of hydrogen fluoride): broken C1–H4, C2–F3; formed F3–H4; reaction energy +55 kJ/mol

CC(F)/[C:1](S)=[CH:2]\C[NH2:3] → C[C@@H](F)[C@@H:1](S)[C@H:2]1C[NH:3]1 (rearrangement): broken N3–H4; formed C1–H4, C2–N3; reaction energy +40 kJ/mol

---

CC[CH2:1][CH:2](C1(C)CC1)[F:3] → CC/[CH:1]=[CH:2]/C1(C)CC1.[FH:3] (loss of hydrogen fluoride): broken C1–H4, C2–F3; formed F3–H4; reaction energy +61 kJ/mol

CCCC(F)[C:1]1(C)[CH2:2][CH2:3]1 → CCC[C@H](F)[C@H:1](C)[CH:2]=[CH2:3] (rearrangement): broken C1–C3, C2–H4; formed C1–H4; reaction energy -14 kJ/mol

CCC[CH:1](F)[C:2]1(C)C[CH2:3]1 → CCC/[C:1](F)=[C:2](\C)C[CH3:3] (rearrangement): broken C1–H4, C2–C3; formed C3–H4; reaction energy -31 kJ/mol